Easiest reactions found, calculated (electronic energies, gas phase; reactants and products apart; from a machine-learned potential, ±2 kJ/mol)

reaction, barrier, reaction energy (kJ/mol)
BO.C=CCC(C)=O >> CC(=O)CCCBO  51  -141
BO.C=CCC(C)=O >> C=CCC(C)OBO  53  -215
BO.C=CCC(C)=O >> CC(=O)CC(C)BO  57  -156
BO.C=CCC(C)=O >> B=O.C=CCC(C)O  80  -35
BO.C=CCC(C)=O >> BOC(C)(O)CC=C  156  -35
BO.C=CCC(C)=O >> BOC(C)CC(C)=O  203  -77
BO.C=CCC(C)=O >> BOCCCC(C)=O  235  -64
BO.CC(=O)Br >> CC(=O)[OH+][BH2-]Br  64  -10
BO.CC(=O)Br >> CC(Br)OBO  82  -190
BO.CC(=O)Br >> O=C(Br)CBO.[H][H]  182  +6
BO.CC(=O)Br >> BOC(C)(O)Br  183  -5